Loss of methane, calculated (gas phase, electronic energies; relative to the pair in contact; products in contact; closed-shell steps only)

(barrier, reaction energy; kJ/mol)
CCCOC(=O)OC.[BH4-] → B.C.CCCOC(=O)[O-]: 87 ± 3, -31 ± 3
COC(=O)OCC(F)(F)F.[BH4-] → B.C.O=C([O-])OCC(F)(F)F: 74 ± 3, -61 ± 3
COC(=O)OCS(C)=O.[BH4-] → B.C.CS(=O)COC(=O)[O-]: 72 ± 3, -80 ± 3
C=C(C)COC(=O)OC.[BH4-] → B.C.C=C(C)COC(=O)[O-]: 84 ± 3, -38 ± 3
CC#CCOC(=O)OC.[BH4-] → B.C.CC#CCOC(=O)[O-]: 83 ± 3, -42 ± 3
COC(=O)OCOC(F)(F)F.[BH4-] → B.C.O=C([O-])OCOC(F)(F)F: 249 ± 4, -48 ± 4
COC(=O)OC.[BH4-] → B.C.COC(=O)[O-]: 87 ± 2, -31 ± 2
COC(=O)OCc1ccc(C#N)cc1.[BH4-] → B.C.N#Cc1ccc(COC(=O)[O-])cc1: 81 ± 4, -60 ± 4
COC(=O)OCC1CC1.[BH4-] → B.C.O=C([O-])OCC1CC1: 86 ± 3, -34 ± 3
COC(=O)OCC1CO1.[BH4-] → B.C.O=C([O-])OCC1CO1: 83 ± 3, -42 ± 3
COC(=O)OCCCO.[BH4-] → B.C.O=C([O-])OCCCO: 86 ± 3, -42 ± 3
COC(=O)OCCCl.[BH4-] → B.C.O=C([O-])OCCCl: 87 ± 3, -42 ± 3